Computed reactant, transition state and product (gas phase, electronic energies; ±3 kJ/mol)

NCOC=C=C=CCS → C=N.O=CC=C=CCS

18
reactant, positions in Å
N -2.745 -0.186 0.800
C -2.370 1.096 1.282
O -2.078 2.085 0.266
C -0.910 1.918 -0.388
C -0.022 0.956 -0.173
C 0.820 0.028 0.005
C 1.710 -0.936 0.178
C 2.961 -1.032 -0.631
S 3.021 -2.549 -1.638
H -3.548 -0.139 0.191
H -1.986 -0.648 0.320
H -1.492 1.002 1.919
H -3.191 1.539 1.835
H -0.753 2.678 -1.138
H 1.523 -1.714 0.909
H 3.837 -1.108 0.014
H 3.081 -0.160 -1.269
H 1.887 -2.318 -2.307

18
transition state, 156 kJ/mol above the reactant
N -2.569 -0.064 0.180
C -2.894 0.613 1.223
O -1.465 2.523 0.841
C -0.616 2.138 0.017
C -0.126 0.816 -0.062
C 0.887 0.063 0.148
C 1.865 -0.805 0.352
C 2.898 -1.102 -0.683
S 2.695 -2.758 -1.434
H -3.207 -0.034 -0.604
H -1.452 -0.018 -0.058
H -2.205 0.649 2.049
H -3.865 1.078 1.312
H -0.334 2.813 -0.807
H 1.904 -1.359 1.282
H 3.899 -1.132 -0.254
H 2.889 -0.352 -1.470
H 1.442 -2.558 -1.857

18
product, -10 kJ/mol relative to the reactant
N -3.321 -0.012 -0.011
C -3.737 1.119 0.400
O -0.801 2.656 1.170
C 0.117 1.877 1.024
C -0.050 0.500 0.534
C 1.013 -0.266 0.408
C 2.093 -0.988 0.270
C 2.875 -1.042 -1.006
S 2.922 -2.713 -1.717
H -4.103 -0.601 -0.296
H -1.049 0.150 0.291
H -3.008 1.851 0.736
H -4.790 1.397 0.436
H 1.153 2.171 1.258
H 2.429 -1.610 1.092
H 3.921 -0.796 -0.822
H 2.481 -0.336 -1.732
H 1.599 -2.844 -1.858

Bond lengths, start to saddle to product (Å; atoms in order): N1–H11 1.01, 1.14, 2.30; C2–O3 1.45, 2.42, 3.40; C5–H11 2.58, 1.57, 1.09